Lowest calculated barriers found (electronic energies, gas phase; products apart; machine-learned potential, ±0.4 kcal/mol)

N=C(O)CC=O

| product | barrier (kcal/mol) | reaction energy (kcal/mol) | kind |
|---|---|---|---|
| NC(=O)CC=O | 33.9 | -13.0 | [1,3] hydrogen shift |
| C=CO.N#CO | 52.6 | 36.4 |  |
| N=C1CC(O)O1 | 60.4 | 12.0 |  |
| N=C(O)/C=C/O | 64.1 | 3.7 | [1,3] hydrogen shift |
| N=C(O)/C=C\O | 67.9 | -2.0 | [1,3] hydrogen shift |
| OC1=NC(O)C1 | 72.3 | 15.8 |  |
| C=C=O.N=C=O.[H][H] | 81.7 | 37.3 |  |